Calculated relative energies of isomers, eV (gas phase, no zero-point energy; best shapes found)

| isomer | energy |
|---|---|
| CC(CS)C(=S)/N=C/Br | 0.00 |
| CC(=C\S)/C(S)=N\CBr | 0.13 ± 0.03 |
| C=CC(S)/C(S)=N/CBr | 0.28 ± 0.03 |
| C[C@@H]1[C@H](S)[C@@]1(S)/N=C/Br | 0.84 ± 0.03 |
| C[C@@H]1[C@H](S)[C@@]1([S-])/[NH+]=C/Br | 1.83 ± 0.03 |
| CC(C[S-])C(=[SH+])/N=C/Br | 1.98 ± 0.09 |